Isomers, calculated energies in kJ/mol (gas phase, electronic energies; best shapes found; machine-learned potential)

CC1=NC(=N)N=N1 < C/C(N=N)=N/C#N < CC1=NNN1C#N < CC1=NNN=C=N1
0, 66 ± 2, 165 ± 2, 223 ± 2

CC(=O)/C=C(/C)Cl < C=C(Cl)/C=C(/C)O ≈ CC(=O)[C@@H]1C[C@H]1Cl < C=C(O)/C=C(/C)Cl < CC1=CC(C)(Cl)O1 < CC(O)=C=C(C)Cl
0, 30 ± 2, 30 ± 2, 39 ± 2, 91 ± 2, 100 ± 2

CC(C)CC(=O)Br < CC(C)C(=O)CBr < CC(CBr)CC=O < CC(C)/C=C(\O)Br
0, 34 ± 2, 49 ± 2, 84 ± 2

CC(C)CC(C)C=N < C/C=C(\CN)C(C)C < CC(C)[C@@H]1[C@H](C)[C@@H]1N
0, 27 ± 2, 48 ± 2

CSC(=O)/C=C/N < CSC(=O)CC=N < COC(=S)CC=N < CS/C(O)=C/C=N < CS/C(O)=C\C=N
0, 23 ± 2, 82 ± 2, 84 ± 2, 86 ± 2

C=C/C=C/C1=COC(C)(O)C1 < C=C/C=C/C(C=O)CC(C)=O < C=CC/C=C(/C=O)CC(C)=O < C/C=C\[C@@H]1[C@@H](C=O)[C@@H]1C(C)=O < C=CC[C@@H]1OC(=C)C[C@H]1C=O
0, 9 ± 2, 11 ± 2, 27 ± 2, 40 ± 2

CC[Si](C)(C)OCOCS(C)=O < CS(=O)COCOC[Si](C)(C)C < [CH2-][S+](O)COCOC[Si](C)(C)C < C[S+](O)[CH-]OCOC[Si](C)(C)C
0, 136 ± 4, 251 ± 4, 259 ± 4

C/C(O)=C(C=O)\C=C\F < CC(=O)C(/C=C/F)=C/O < CC(=O)C(C=O)/C=C/F < C=C(O)C(C=O)/C=C/F
0, 21 ± 3, 27 ± 3, 74 ± 3

O=CCC1C=CC=C1 < C#CC/C=C/CC=O < C=C1CC1/C=C\C=O < C#C/C=C\[C@@H]1C[C@@H]1O
0, 139 ± 1, 143 ± 1, 193 ± 1

NCC1(O)CC[SiH2]C1 < CC(CN)C(=O)C[SiH3] < C[C@@H]1[SiH2]C[C@]1(O)CN < C=CC(O)(CN)C[SiH3]
0, 35 ± 2, 74 ± 2, 104 ± 2